Loss of acetylene, calculated reaction energy and barrier (gas phase, electronic energies; products apart; closed-shell steps only)

reaction energy, barrier in kcal/mol
C=COC(N)C(=C)C | C#C.C=C(C)C(N)O | 32.5 ± 0.6 | 84.2 ± 0.6
C#CC(N)C#CCCCl | C#C.N=CC#CCCCl | 17.8 ± 0.6 | 70.7 ± 0.6
C#CC(O)OC | C#C.COC=O | -1.5 ± 0.2 | 64.8 ± 0.3
C=COC(C)CCC | C#C.CCCC(C)O | 33.4 ± 0.3 | 80.9 ± 0.3
C=CC(F)(N=S)/C(N)=C/C | C#C.C/C=C(N)/C(F)=N/S | 11.6 ± 2.1 | 48.4 ± 2.1
C=CC1CCOC(Cl)=C1CC | C#C.CCC1=CCCOC1Cl | 37.5 ± 0.8 | 79.6 ± 0.8
C=CC/C(O)=C/CO | C#C.C=C(O)CCO | 37.5 ± 0.3 | 70.0 ± 0.3